Loss of acetaldehyde, calculated (gas phase, no zero-point energy; closed-shell steps only; machine-learned potential, ±0.5 kcal/mol)

(barrier; kcal/mol)
C[C@H](C=O)/C=C/O[C@H](C)O → CC(C=O)CC=O.CC=O: 35.9
CC(O)CC(=O)Br → C=C(O)Br.CC=O: 44.0
C=COC(C)SN → C=CSN.CC=O: 44.4
C[C@H](C=O)/C=C/O[C@H](C)O → CC(C=O)/C=C/O.CC=O: 48.2
CCOC(O)=C=CN → CC=O.NCC#CO: 55.1
CCOC(C)/C(C)=N/N → C/C=C(/C)NN.CC=O: 57.6
CC(=O)C1(C)C=CCC1 → CC1=CC=CC1.CC=O: 58.4
CCOC(F)(Cl)/C(C)=C(/C)N → C/C(=C(/F)Cl)C(C)N.CC=O: 60.4
CC(=O)C1(C)C=CCC1 → C=C1C=CCC1.CC=O: 84.5
COC(C)N(OC)C(C)=O → CC=O.CO/N=C(\C)OC: 86.2
CC/C(=C(/Cl)CS)C(C)O → CC/C=C(/Cl)CS.CC=O: 87.5
C[C@H](O)[C@]1(C)C=CNC1 → CC1C=CNC1.CC=O: 88.3